Computed reactions and barriers (gas phase, no zero-point energy; reactants and products apart; closed-shell steps only)

C=[C:1]1C(O)=C[O:2]1>>C=[C:1]=C(O)C=[O:2]
broken C1-O2
barrier 122 ± 1 kJ/mol   energy change -89 ± 1 kJ/mol

C=C1O[CH:1]=C1[OH:2]>>C=C1O[CH2:1]C1=[O:2]
broken O2-H3; formed C1-H3
barrier 266 ± 1 kJ/mol   energy change -99 ± 1 kJ/mol

* * *

Cc1nccn1[OH:1].O=C=[C:2]1O[SiH2:3]1>>Cc1nccn1[O:1][SiH2:3]O[CH:2]=C=O
broken O1-H4, C2-Si3; formed O1-Si3, H4-C2
barrier 38 ± 4 kJ/mol   energy change -289 ± 4 kJ/mol

* * *

C=N/N=C(\C)[C:1](C)([OH:2])[Cl:3]>>C=N/N=C(\C)[C:1](C)=[O:2].[ClH:3]
broken C1-Cl3, O2-H4; formed Cl3-H4
barrier 144 ± 3 kJ/mol   energy change +39 ± 3 kJ/mol

C=N/N=C(\C)[C:1](O)([CH3:2])[Cl:3]>>C=N/N=C(\C)[C:1](O)=[CH2:2].[ClH:3]
broken C1-Cl3, C2-H4; formed Cl3-H4
barrier 146 ± 3 kJ/mol   energy change +65 ± 3 kJ/mol

CC(O)(Cl)/C(=N/N=[CH2:1])[CH3:2]>>CC(O)(Cl)C(/N=N\[CH3:1])=[CH2:2]
broken C2-H3; formed C1-H3
barrier 216 ± 3 kJ/mol   energy change +85 ± 3 kJ/mol

* * *

CCON(CO)[CH:1]([OH:2])[Cl:3]>>CCON(CO)[CH:1]=[O:2].[ClH:3]
broken C1-Cl3, O2-H4; formed Cl3-H4
barrier 48 ± 3 kJ/mol   energy change -10 ± 3 kJ/mol

CCO[N:1]([CH2:2][OH:3])[CH:4](Cl)[OH:5]>>CCO[N:1]=[CH2:2].Cl[CH:4]=[O:5].[OH2:3]
broken N1-C4, C2-O3, O5-H6; formed O3-H6
barrier 141 ± 3 kJ/mol   energy change +58 ± 3 kJ/mol

CCO[N:1](CO)[CH:2](Cl)[OH:3]>>CCO[NH:1]CO.Cl[CH:2]=[O:3]
broken N1-C2, O3-H4; formed N1-H4
barrier 275 ± 3 kJ/mol   energy change +44 ± 3 kJ/mol

OCN(C(O)Cl)[O:3][CH2:2][CH3:1]>>OCN(C(O)Cl)[OH:3].[CH2:1]=[CH2:2]
broken C1-H4, C2-O3; formed O3-H4
barrier 275 ± 3 kJ/mol   energy change +76 ± 3 kJ/mol

* * *

C=C(C)[C:1](C#CF)([Cl:2])[NH:3]CO>>C=C(C)/[C:1](C#CF)=[N:3]\CO.[ClH:2]
broken C1-Cl2, N3-H4; formed Cl2-H4
barrier 85 ± 3 kJ/mol   energy change +55 ± 3 kJ/mol

C=C(C)[C:1](Cl)(C#[C:2]F)[NH:3][CH2:4]O>>C=C(C)[C:1](Cl)=C=[CH:2]F.O[CH:4]=[NH:3]
broken C1-N3, C4-H5; formed C2-H5
barrier 168 ± 3 kJ/mol   energy change -54 ± 3 kJ/mol

C=C(C)C(Cl)(C#CF)[NH:1][CH2:2][OH:3]>>C=C(C)C(Cl)(C#CF)[N:1]=[CH2:2].[OH2:3]
broken N1-H4, C2-O3; formed O3-H4
barrier 243 ± 3 kJ/mol   energy change +62 ± 3 kJ/mol

C[C:2](=[CH2:1])[C:3](Cl)(C#[C:4]F)NCO>>C[C:2]#[CH:1].OCN[C:3](Cl)=C=[CH:4]F
broken C1-H5, C2-C3; formed C4-H5
barrier 272 ± 3 kJ/mol   energy change +89 ± 3 kJ/mol

C=C(C)C(Cl)(NC[OH:3])[C:1]#[C:2]F>>C=C(C)C1(Cl)NC[O:3][C:2](F)=[CH:1]1
broken O3-H4; formed C1-H4, C2-O3
barrier 288 ± 3 kJ/mol   energy change -218 ± 3 kJ/mol

C[C:2](C(Cl)(C#CF)NC[OH:3])=[CH2:1]>>C[C@H:2]1[C@@](Cl)(C#CF)NC[O:3][CH2:1]1
broken O3-H4; formed C1-O3, C2-H4
barrier 290 ± 3 kJ/mol   energy change -47 ± 3 kJ/mol

* * *

C[C@H]1N=[C:1](C)[C:3](=O)[C@H:2]1C>>CC(/N=[CH:1]/C)[C:2](C)=[C:3]=O
broken C1-C3, C2-H4; formed C1-H4
barrier 314 ± 3 kJ/mol   energy change +118 ± 3 kJ/mol

CC1=N[C@H](C)[C@H:1](C)C1=[O:2]>>CC1=NC(C)[C:1](C)=C1[OH:2]
broken C1-H3; formed O2-H3
barrier 318 ± 3 kJ/mol   energy change +24 ± 3 kJ/mol

CC1=N[C@H](C)[C@H:1]([CH3:2])[C:3]1=O>>C/C(=N/C(C)[CH:1]=[CH2:2])[CH:3]=O
broken C1-C3, C2-H4; formed C3-H4
barrier 344 ± 3 kJ/mol   energy change +139 ± 3 kJ/mol

C[C:1]1=N[C@H:2](C)[C@H:3]([CH3:4])C1=O>>C[CH:1](/N=[CH:2]/C)C(=O)[CH:3]=[CH2:4]
broken C2-C3, C4-H5; formed C1-H5
barrier 374 ± 3 kJ/mol   energy change +103 ± 3 kJ/mol

CC1=N[C@H:1](C)[C@H](C)C1=[O:2]>>CC1=C([OH:2])C(C)[C:1](C)=N1
broken C1-H3; formed O2-H3
barrier 401 ± 3 kJ/mol   energy change +40 ± 3 kJ/mol

CC1=N[C@H:1](C)[C@H:2](C)[C:3]1=O>>CC(/N=[C:1](/C)[CH2:2]C)=[C:3]=O
broken C1-H4, C2-C3; formed C2-H4
barrier 408 ± 3 kJ/mol   energy change +126 ± 3 kJ/mol

* * *

[SiH3]/N=C(\Cl)C1=C[CH2:1][CH2:2]1>>[SiH3]/N=C(\Cl)C(C=[CH2:1])=[CH2:2]
broken C1-C2
barrier 148 ± 2 kJ/mol   energy change -20 ± 2 kJ/mol

[SiH3]/N=[C:1](/C1=C[CH2:3]C1)[Cl:2]>>[ClH:2].[SiH3]N=[C:1]=C1C=[CH:3]C1
broken C1-Cl2, C3-H4; formed Cl2-H4
barrier 192 ± 3 kJ/mol   energy change +135 ± 2 kJ/mol

[SiH3]/[N:1]=C(\Cl)C1=C[CH2:2]C1>>[SiH3][NH:1]/C(Cl)=C1\C=[CH:2]C1
broken C2-H3; formed N1-H3
barrier 328 ± 2 kJ/mol   energy change +39 ± 2 kJ/mol

* * *

C=[C:1]([OH:2])[C:3](=C=O)/C(O)=[N:4]/S>>C=[C:1]=[O:2].O=C=[C:3]=C(O)[NH:4]S
broken C1-C3, O2-H5; formed N4-H5
barrier 134 ± 3 kJ/mol   energy change +127 ± 3 kJ/mol

O=C=C(C(=[CH2:1])[OH:2])/[C:3](O)=[N:4]/S>>O=C=C1C(=[O:2])[CH2:1][C:3]1(O)[NH:4]S
broken O2-H5; formed C1-C3, N4-H5
barrier 193 ± 3 kJ/mol   energy change +27 ± 3 kJ/mol

C=C(O)[C:1](/C([OH:3])=[N:4]/S)=[C:2]=O>>C=C(O)[CH:1]1C(=[O:3])[N:4](S)[C:2]1=O
broken O3-H5; formed C1-H5, C2-N4
barrier 244 ± 3 kJ/mol   energy change -61 ± 3 kJ/mol

C=[C:1]([OH:2])[C:3](=C=O)/C(O)=N/S>>C=[C:1]=[O:2].O=C=[CH:3]/C(O)=N/S
broken C1-C3, O2-H4; formed C3-H4
barrier 279 ± 3 kJ/mol   energy change +84 ± 3 kJ/mol

* * *

CCC1=C(O)[C:1](=O)[O:2]1>>CCC(C(O)=[C:1]=O)=[O:2]
broken C1-O2
barrier 22 ± 1 kJ/mol   energy change -43 ± 1 kJ/mol

CC[C:1]1=[C:2](O)[C:3](=O)[O:4]1>>CC[C:1]#[C:2]O.O=[C:3]=[O:4]
broken C1-O4, C2-C3
barrier 152 ± 1 kJ/mol   energy change -20 ± 1 kJ/mol

* * *

C/[C:1](C#N)=C1/C[N:2]1[OH:3]>>C[C:1](C#N)(C1=[N:2]C1)[OH:3]
broken N2-O3; formed C1-O3
barrier 195 ± 9 kJ/mol   energy change -125 ± 2 kJ/mol

C/C(C#[N:1])=C1/[CH2:2][N:3]1O>>CC1=C=[N:1][CH2:2]/C1=[N:3]/O
broken C2-N3; formed N1-C2
barrier 201 ± 9 kJ/mol   energy change +120 ± 9 kJ/mol

C/C(C#N)=[C:1]1/C[N:2]1[OH:3]>>C/C(C#N)=[CH:1]\C[N:2]=[O:3]
broken C1-N2, O3-H4; formed C1-H4
barrier 231 ± 9 kJ/mol   energy change -62 ± 2 kJ/mol

* * *

C=[C:1]=C(F)[O:2][C:3](=C)[SH:4]>>C=[C:3]=[S:4].C=[CH:1]C(F)=[O:2]
broken O2-C3, S4-H5; formed C1-H5
barrier 73 ± 2 kJ/mol   energy change -121 ± 2 kJ/mol

F[C:2](=C=[CH2:1])[O:3]C(S)=[CH2:4]>>F[C:2]#C[CH2:1][CH2:4]C(S)=[O:3]
broken C2-O3; formed C1-C4
barrier 121 ± 2 kJ/mol   energy change -62 ± 2 kJ/mol

C=[C:1]=C(F)[O:2][C:3](S)=[CH2:4]>>C=[CH:1]C(F)=[O:2].S[C:3]#[CH:4]
broken O2-C3, C4-H5; formed C1-H5
barrier 182 ± 2 kJ/mol   energy change -56 ± 2 kJ/mol

C=C=C(F)OC(=[CH2:1])[SH:2]>>C=C=C(F)OC([CH3:1])=[S:2]
broken S2-H3; formed C1-H3
barrier 211 ± 2 kJ/mol   energy change -58 ± 2 kJ/mol

* * *

COC1=C(C)[CH2:1][S:2]1>>COC(C(C)=[CH2:1])=[S:2]
broken C1-S2
barrier 101 ± 2 kJ/mol   energy change -65 ± 2 kJ/mol